Substituent effects on [R]C1C=CCC1 with phosphine (addition), computed (gas phase, electronic energies; relative to separate molecules; lowest routes found)

R = dimethylamino: CN(C)C1C=CCC1.P → CN(C)[C@H]1CCC[C@H]1P

| R | barrier (kcal/mol) | reaction energy (kcal/mol) |
|---|---|---|
| methyl | 44 ± 1 | -22 ± 1 |
| aminomethyl | 45 ± 1 | -22 ± 1 |
| H | 45 ± 1 | -23 ± 1 |
| dimethylamino | 45 ± 1 | -23 ± 1 |
| 4-chlorophenyl | 46 ± 1 | -22 ± 1 |
| phenyl | 46 ± 1 | -22 ± 1 |
| ethynyl | 46 ± 1 | -23 ± 1 |
| carbamoyl | 46 ± 1 | -22 ± 1 |
| silyl | 47 ± 2 | -21 ± 1 |
| amino | 47 ± 1 | -21 ± 1 |
| hydroxy | 47 ± 1 | -23 ± 1 |